Easiest reactions found, calculated (gas phase, no zero-point energy; products apart; closed-shell steps only)

{
  "reactant": "CCN(P)CC(=S)ON",
  "reactions_kcal_mol": [
    {
      "product": "CCN(P)CC(=O)SN",
      "barrier": 40,
      "reaction_energy": -38,
      "error": 2,
      "type": "[1,3] shift of a group"
    },
    {
      "product": "C=C(S)ON.CCN=P",
      "barrier": 49,
      "reaction_energy": 32,
      "error": 1
    },
    {
      "product": "CCN1CC(S)(ON)P1",
      "barrier": 63,
      "reaction_energy": 7,
      "error": 1
    },
    {
      "product": "CCN1CC(=S)P1.NO",
      "barrier": 73,
      "reaction_energy": 22,
      "error": 1
    }
  ]
}
{
  "reactant": "CC#C[C@@H](C)[C@@H](N)OC",
  "reactions_kcal_mol": [
    {
      "product": "CC=C=CC.COC=N",
      "barrier": 54,
      "reaction_energy": 13,
      "error": 1
    },
    {
      "product": "CC#CC(C)C=N.CO",
      "barrier": 57,
      "reaction_energy": 17,
      "error": 1,
      "type": "loss of methanol"
    },
    {
      "product": "CC#C/C(C)=C\\N.CO",
      "barrier": 58,
      "reaction_energy": 12,
      "error": 1,
      "type": "loss of methanol"
    },
    {
      "product": "CO[C@@H]1NC(C)=C[C@H]1C",
      "barrier": 78,
      "reaction_energy": -26,
      "error": 1
    },
    {
      "product": "C/C=C1/N[C@@H](OC)[C@@H]1C",
      "barrier": 96,
      "reaction_energy": -5,
      "error": 1
    },
    {
      "product": "CC#C[C@H](OC)[C@@H](C)N",
      "barrier": 101,
      "reaction_energy": 4,
      "error": 1
    }
  ]
}
{
  "reactant": "CC1OC=CN(O)S1",
  "reactions_kcal_mol": [
    {
      "product": "CC=S.O=C/C=N/O",
      "barrier": 24,
      "reaction_energy": 0,
      "error": 1,
      "type": "retro-[4+2] cycloaddition"
    },
    {
      "product": "CC(=S)O/C=C\\NO",
      "barrier": 43,
      "reaction_energy": -8,
      "error": 2
    }
  ]
}
{
  "reactant": "CCOC(C(C)C)N(O)[SiH2]C",
  "reactions_kcal_mol": [
    {
      "product": "CCO/C(=N/[SiH2]C)C(C)C.O",
      "barrier": 60,
      "reaction_energy": -42,
      "error": 1,
      "type": "loss of water"
    },
    {
      "product": "C=C.C[SiH2]N(O)C(O)C(C)C",
      "barrier": 69,
      "reaction_energy": 17,
      "error": 1,
      "type": "loss of ethylene"
    },
    {
      "product": "CCOC(/N=[SiH]/C)C(C)C.O",
      "barrier": 74,
      "reaction_energy": -9,
      "error": 1,
      "type": "loss of water"
    }
  ]
}